Computed reactions, easiest found (electronic energies, gas phase; products apart; from a machine-learned potential)

Reactions of ON[Si@]1(Br)CC[C@H]1O

| product | barrier (kJ/mol) | reaction energy (kJ/mol) | kind |
|---|---|---|---|
| O[C@@H]1CC[Si@](O)(Br)N1 | 160 ± 9 | -411 ± 2 |  |
| CC[Si](Br)(C=O)NO | 359 ± 2 | -19 ± 2 |  |

---

Reactions of CCOC(C)(O)C(C)=N

| product | barrier (kJ/mol) | reaction energy (kJ/mol) | kind |
|---|---|---|---|
| CC(=N)C(C)=O.CCO | 198 ± 3 | 54 ± 3 | loss of ethanol |
| C/C(N)=C(\C)O.CC=O | 221 ± 3 | 64 ± 3 | loss of acetaldehyde |
| C=C(OCC)C(C)=N.O | 290 ± 3 | 85 ± 3 | loss of water |
| C.CCOC(=O)C(C)=N | 367 ± 3 | -4 ± 3 | loss of methane |
| C.CCOC(C)(O)C#N | 434 ± 3 | 50 ± 3 | loss of methane |